Computed barriers and reaction energies (gas phase, electronic energies; products apart; closed-shell steps only)

CC(=N)[CH:1]([CH3:2])[Cl:3] → CC(=N)[CH:1]=[CH2:2].[ClH:3] (loss of hydrogen chloride): broken C1–Cl3, C2–H4; formed Cl3–H4; activation energy 2.48 ± 0.02 eV   reaction energy +0.77 ± 0.02 eV

C[C:1](=[NH:2])[CH:3]([CH3:4])[Cl:5] → C[C:1]([NH2:2])([CH:3]=[CH2:4])[Cl:5] (rearrangement): broken C3–Cl5, C4–H6; formed C1–Cl5, N2–H6; activation energy 2.82 ± 0.02 eV   reaction energy +0.17 ± 0.02 eV

CC(=[NH:1])[CH:2](C)Cl → C/C([NH2:1])=[C:2](/C)Cl ([1,3] hydrogen shift): broken C2–H3; formed N1–H3; activation energy 2.83 ± 0.02 eV   reaction energy +0.14 ± 0.02 eV

CC(=N)[CH:1]([CH3:2])[Cl:3] → CC(=N)[CH2:1][CH2:2][Cl:3] (rearrangement): broken C1–Cl3, C2–H4; formed C1–H4, C2–Cl3; activation energy 3.21 ± 0.02 eV   reaction energy +0.01 ± 0.02 eV

CC(Cl)[C:2]([CH3:1])=[NH:3] → CC(Cl)[C:2]#[N:3].[CH4:1] (loss of methane): broken C1–C2, N3–H4; formed C1–H4; activation energy 4.08 ± 0.09 eV   reaction energy +0.39 ± 0.02 eV

C[O+:3]1[C@@H]2CC[CH2:1][C@@H:2]21 → C[O:3]C1CC[CH+:1][CH2:2]1 (rearrangement): broken C1–H4, C2–O3; formed C2–H4; activation energy 0.99 ± 0.01 eV   reaction energy +0.62 ± 0.01 eV

C[O+:2]1[C@@H]2CCC[C@@H:1]21 → C[O:2]C1CCC[CH+:1]1 (ring opening): broken C1–O2; activation energy 1.22 ± 0.01 eV   reaction energy +1.18 ± 0.01 eV

C1C[C@H:1]2[C@@H:2](C1)[O+:3]2[CH3:4] → C1C[CH:1]=[O+:3][CH:2]([CH3:4])C1 (rearrangement): broken C1–C2, O3–C4; formed C2–C4; activation energy 2.73 ± 0.01 eV   reaction energy -1.10 ± 0.01 eV

O[C@]1(P)C=C[C:2](=[O:1])[C@@H]1[OH:3] → O[C@]1(P)C=C[C@@:2]2([OH:1])[C@@H]1[O:3]2 (rearrangement): broken O3–H4; formed O1–H4, C2–O3; activation energy 1.92 ± 0.03 eV   reaction energy +1.06 ± 0.03 eV

O[C@H:4]1C(=[O:1])C=C[C@@:2]1(P)[OH:3] → O/[CH:4]=C(/C=C\[C:2](P)=[O:3])[OH:1] (rearrangement): broken C2–C4, O3–H5; formed O1–H5; activation energy 2.08 ± 0.03 eV   reaction energy +0.21 ± 0.03 eV

O=C1C=C[C@:1]([OH:2])([PH2:3])[C@H]1O → O=C1C=C[C:1](=[PH:3])C1O.[OH2:2] (loss of water): broken C1–O2, P3–H4; formed O2–H4; activation energy 2.11 ± 0.03 eV   reaction energy +0.28 ± 0.03 eV

O[C@H]1C(=[O:1])C=[CH:2][C@]1(O)[PH2:3] → O[C@H]1C([OH:1])=C[C@H:2]2[C@]1(O)[PH:3]2 (rearrangement): broken P3–H4; formed O1–H4, C2–P3; activation energy 2.89 ± 0.09 eV   reaction energy +0.43 ± 0.03 eV

C=[C:1]=[CH:2]CCC(C)[SH:3] → C=[C:1]1[CH2:2]CCC(C)[S:3]1 (rearrangement): broken S3–H4; formed C1–S3, C2–H4; activation energy 2.48 ± 0.09 eV   reaction energy -1.47 ± 0.02 eV

C=C=CC[CH2:1][CH:2](C)[SH:3] → C=C=CC/[CH:1]=[CH:2]/C.[SH2:3] (loss of hydrogen sulfide): broken C1–H4, C2–S3; formed S3–H4; activation energy 2.97 ± 0.03 eV   reaction energy +0.90 ± 0.02 eV

C=C=CC[CH2:1][CH:2](C)[SH:3] → C=C=CC/[CH:1]=[CH:2]\C.[SH2:3] (loss of hydrogen sulfide): broken C1–H4, C2–S3; formed S3–H4; activation energy 3.07 ± 0.02 eV   reaction energy +0.94 ± 0.02 eV

C=C=CCC[CH:1]([CH3:2])[SH:3] → C=C=CCC[CH:1]=[CH2:2].[SH2:3] (loss of hydrogen sulfide): broken C1–S3, C2–H4; formed S3–H4; activation energy 3.10 ± 0.02 eV   reaction energy +0.98 ± 0.02 eV

C=C=CCC[CH:1]([CH3:2])[SH:3] → C=C=CCC[CH:1]=[S:3].[CH4:2] (loss of methane): broken C1–C2, S3–H4; formed C2–H4; activation energy 3.88 ± 0.09 eV   reaction energy +0.89 ± 0.02 eV